Computed reactant, transition state and product (gas phase, electronic energies; from a machine-learned potential, ±0.2 kcal/mol)

C=C/C=C\[O-] → C=[C-]/C=C\O ([1,4] hydrogen shift)

10
reactant, positions in Å
C 0.037 0.057 0.779
C 0.219 -1.133 1.488
O 0.360 -2.305 1.052
C -0.017 0.111 -0.642
C -0.188 1.200 -1.438
H -0.064 0.971 1.356
H 0.237 -0.990 2.593
H 0.093 -0.854 -1.129
H -0.213 1.108 -2.515
H -0.305 2.194 -1.019

10
transition state, 43.4 kcal/mol above the reactant
C 0.012 0.252 0.782
C 0.191 -0.938 1.413
O 0.310 -2.036 0.652
C -0.015 0.080 -0.667
C -0.183 1.143 -1.483
H -0.093 1.189 1.329
H 0.247 -1.084 2.488
H 0.201 -1.461 -0.316
H -0.206 1.047 -2.567
H -0.305 2.168 -1.107

10
product, 42.0 kcal/mol relative to the reactant
C 0.014 0.207 0.680
C 0.189 -0.932 1.382
O 0.323 -2.121 0.728
C -0.021 0.093 -0.778
C -0.195 1.249 -1.457
H -0.092 1.154 1.221
H 0.236 -1.014 2.460
H 0.248 -1.793 -0.215
H -0.239 1.290 -2.544
H -0.306 2.224 -0.953

Changing bonds at start, saddle and product (Å; atoms numbered as listed): C4-H8 1.09, 1.60, 1.99; O3-H8 2.63, 1.13, 1.00